Calculated reaction energies (gas phase, no zero-point energy; relative to the pair in contact; products in contact; machine-learned potential, ±0.7 kcal/mol)

COC(=O)OCCF.[Cl-]
* C=COC(=O)OC.F.[Cl-], ΔE -4.1 kcal/mol  (loss of hydrogen fluoride)
* CCl.O=C([O-])OCCF, ΔE 3.8 kcal/mol  (substitution at carbon)
* COC(=O)[O-].FCCCl, ΔE 4.4 kcal/mol  (substitution at carbon)
C#CCCOC(=O)OC.[Cl-]
* C#CCCOC(=O)[O-].CCl, ΔE 0.8 kcal/mol  (substitution at carbon)
* C#CCCCl.COC(=O)[O-], ΔE 2.8 kcal/mol  (substitution at carbon)
* C#CC=C.COC(=O)O.[Cl-], ΔE -3.4 kcal/mol
* COC(=O)OCC/[C-]=C/Cl, ΔE 40.5 kcal/mol  (addition)
* COC(=O)OCCCl.[C-]#C, ΔE 51.9 kcal/mol  (substitution at carbon)
* C#C.C=COC(=O)OC.[Cl-], ΔE 21.0 kcal/mol  (loss of acetylene)
CC#CCOC(=O)OC.[Cl-]
* CC#CCOC(=O)[O-].CCl, ΔE 1.6 kcal/mol  (substitution at carbon)
* CC#CCCl.COC(=O)[O-], ΔE 4.6 kcal/mol  (substitution at carbon)
* COC(=O)OCCl.[C-]#CC, ΔE 54.7 kcal/mol  (substitution at carbon)
COC(=O)OCC(F)F.[Cl-]
* COC(=O)OCC(F)Cl.[F-], ΔE 26.9 kcal/mol  (substitution at carbon)
* C=C(F)F.COC(=O)O.[Cl-], ΔE 3.6 kcal/mol
* CCl.O=C([O-])OCC(F)F, ΔE 2.3 kcal/mol  (substitution at carbon)
COC(=O)OCCN.[Cl-]
* COC(=O)[O-].NCCCl, ΔE 7.4 kcal/mol  (substitution at carbon)
* C=CN.COC(=O)[O-].Cl, ΔE 12.9 kcal/mol  (loss of hydrogen chloride)
* CCl.NCCOC(=O)[O-], ΔE 7.9 kcal/mol  (substitution at carbon)
COC(=O)OCNC(C)=O.[Cl-]
* C=N.CC(=O)Cl.COC(=O)[O-], ΔE 41.9 kcal/mol
* CC(=O)NCOC(=O)[O-].CCl, ΔE 9.8 kcal/mol  (substitution at carbon)
* CC(=N)[O-].COC(=O)OCCl, ΔE 51.1 kcal/mol  (substitution at carbon)
COC(=O)OCN(C)C.[C-]#N
* COC([O-])(C#N)OCN(C)C, ΔE 7.1 kcal/mol  (addition)
* C=NC.CC#N.COC(=O)[O-], ΔE -19.4 kcal/mol
* COC(=O)/N=[C-]\OCN(C)C, ΔE 31.6 kcal/mol
* CC#N.CN(C)COC(=O)[O-], ΔE -32.3 kcal/mol  (substitution at carbon)
C=CCCOC(=O)OC.[C-]#N
* C=CCCOC([O-])(C#N)OC, ΔE 6.3 kcal/mol  (addition)
* C=CCCOC(=O)[O-].CC#N, ΔE -33.4 kcal/mol  (substitution at carbon)
* [CH2-]C(C#N)CCOC(=O)OC, ΔE 22.2 kcal/mol  (addition)